Calculated reactions and barriers (gas phase, electronic energies; reactants and products apart; from a machine-learned potential, ±0.6 kcal/mol)

reactant: CN/C=N/[C:1](CC[SH:3])=[O:2]
product: CN/C=N/[C:1]1([OH:2])CC[S:3]1
bonds: broken S3-H4; formed C1-S3, O2-H4
reaction energy: +17.9 kcal/mol
barrier: 39.5 kcal/mol

reactant: C[NH:1]/C=[N:2]/C(=O)CCS
product: C/[N:1]=C/[NH:2]C(=O)CCS
bonds: broken N1-H3; formed N2-H3
reaction energy: -0.5 kcal/mol
barrier: 45.1 kcal/mol

reactant: CN/C=[N:1]/C(=O)[CH2:2]CS
product: CN/C=[NH+:1]/C([O-])=[CH:2]/CS
bonds: broken C2-H3; formed N1-H3
reaction energy: +31.4 kcal/mol
barrier: 65.1 kcal/mol

reactant: CN/C=N/[C:1](CC[SH:3])=[O:2]
product: CN/C=N/[CH:1]1CC[S:3][O:2]1
bonds: broken S3-H4; formed C1-H4, O2-S3
reaction energy: +23.5 kcal/mol
barrier: 90.3 kcal/mol

* * *

reactant: C=NC/[CH:1]=[CH:2]/C.C=[C:3]=C(Cl)[NH:4]C
product: C=NC[CH2:1][CH:2](C)[C:3](=C)/C(Cl)=[N:4]\C
bonds: broken N4-H5; formed C1-H5, C2-C3
reaction energy: -44.4 kcal/mol
barrier: 28.2 kcal/mol

reactant: C=NC/[CH:1]=[CH:2]/C.CN[C:4](Cl)=C=[CH2:3]
product: C=NC[C@@H:1]([CH2:2]C)[C@:4](Cl)(C#[CH:3])NC
bonds: broken C3-H5; formed C1-C4, C2-H5
reaction energy: -23.3 kcal/mol
barrier: 43.0 kcal/mol

* * *

reactant: COCC(=[CH2:1])[CH2:2][O:3]C#[N:4]
product: COCC([CH2:1][N:4]=C=[O:3])=[CH2:2]
bonds: broken C2-O3; formed C1-N4
reaction energy: -24.8 kcal/mol
barrier: 19.9 kcal/mol

reactant: N#COCC(=[CH2:1])[CH2:2][O:3][CH3:4]
product: N#COCC([CH3:1])=[CH2:2].[O:3]=[CH2:4]
bonds: broken C2-O3, C4-H5; formed C1-H5
reaction energy: +7.8 kcal/mol
barrier: 50.1 kcal/mol

reactant: COCC(COC#[N:2])=[CH2:1]
product: COCC1=[CH:1][NH:2][C]OC1
bonds: broken C1-H3; formed C1-N2, N2-H3
reaction energy: +14.4 kcal/mol
barrier: 84.2 kcal/mol